Calculated barriers for different R in [R]CP(=O)(OC)OC (gas phase, no zero-point energy; closed-shell steps only; lowest routes found; from a machine-learned potential, ±0.7 kcal/mol)

R = fluoro: COP(=O)(CF)OC → COP1(O)(CF)CO1

barrier, kcal/mol
COP(C)(=O)OC → COP1(C)(O)CO1: 65
CC#CCP(=O)(OC)OC → CC#CCP1(O)(OC)CO1: 66
COP(=O)(CF)OC → COP1(O)(CF)CO1: 67
C=CCCP(=O)(OC)OC → C=CCCP1(O)(OC)CO1: 67
COP(=O)(CCO)OC → COP1(O)(CCO)CO1: 68
COP(=O)(CC1CCC1)OC → COP1(O)(CC2CCC2)CO1: 68
COP(=O)(CC(C)C)OC → COP1(O)(CC(C)C)CO1: 68
C#CCP(=O)(OC)OC → C#CCP1(O)(OC)CO1: 68
COP(=O)(C[Si](C)(C)C)OC → COP1(O)(C[Si](C)(C)C)CO1: 69
COP(=O)(CC=O)OC → COP1(O)(CC=O)CO1: 69
COP(=O)(CC(N)=O)OC → COP1(O)(CC(N)=O)CO1: 71